Isomers, calculated energies in kcal/mol (gas phase, no zero-point energy; best shapes found; from a machine-learned potential, ±0.6 kcal/mol)

| isomer | energy |
|---|---|
| C[C@@]12CC[C@H]1C(=O)NCO2 | 0.0 |
| C/C(=C\CC=C=O)OCN | 17.4 |
| CC1(OCN)CCC1=C=O | 24.5 |
| CC1(OCN)CC=C1C=O | 26.4 |
| C=C(CCC#CO)OCN | 44.8 |

| isomer | energy |
|---|---|
| CC(=O)NC(C)OC(C)=O | 0.0 |
| CC(=O)OC(C)/N=C(\C)O | 11.7 |
| C=C(O)NC(C)OC(C)=O | 24.0 |

| isomer | energy |
|---|---|
| C=CCCC([SiH3])OC(C)=O | 0.0 |
| C[C@@]1(O)CC=CC[C@@H]([SiH3])O1 | 5.8 |
| C=CCCC([SiH3])OC(=C)O | 27.7 |

| isomer | energy |
|---|---|
| CO[C@@]12CCOC[C@H]1CN=N2 | 0.0 |
| C=C[C@@]1(OC)N=NC[C@@H]1CO | 6.9 |
| C/C=C(/N=N\C/C=C/O)OC | 32.0 |

| isomer | energy |
|---|---|
| C/C=C(\C)C(C)C(=O)CC | 0.0 |
| CCC(C)/C(C)=C(/C)C=O | 4.9 |
| C/C=C(\C)[C@@]1(C)O[C@H]1CC | 21.6 |

| isomer | energy |
|---|---|
| CC(=O)OC(CN)CB(O)O | 0.0 |
| C[C@@]1(O)NC[C@@H](CB(O)O)O1 | 8.7 |
| CC(=O)OB(O)CC(O)CN | 9.5 |

| isomer | energy |
|---|---|
| CC1=NB(O)NC=C1 | 0.0 |
| CC1=CC=NB(O)N1 | 0.4 |
| C=C=NB(O)NC=C | 39.5 |
| C#C/C(C)=N\B(N)O | 44.8 |

| isomer | energy |
|---|---|
| C=NO[C@@H]1CS[SiH2][C@H]1C | 0.0 |
| C[C@@H]1[SiH2]C=NO[C@@H]1CS | 20.7 |
| C[C@@H]1[SiH2]CN2O[C@@H]1CS2 | 22.7 |

| isomer | energy |
|---|---|
| [OH+]=CCc1cccs1 | 0.0 |
| O=CCC1=[S+]C=CC1 | 1.0 |
| O/C=C/C1C=CC=[S+]1 | 5.1 |
| O/C=C\c1ccc[sH+]1 | 14.1 |
| [OH+]=CC/C=C1/C=CS1 | 40.3 |
| O[C]CC1=[S+]CC=C1 | 40.6 |

| isomer | energy |
|---|---|
| CC(=O)OC(C)(C)Cl | 0.0 |
| CC(=O)OC(C)CCl | 0.7 |
| CC(=O)OCC(C)Cl | 1.1 |
| C=C(O)OC(C)CCl | 27.1 |